Calculated relative energies of isomers, kJ/mol (gas phase, electronic energies; best shapes found)

| isomer | energy |
|---|---|
| Fc1concc1=S | 0 |
| O=N/C=C/C(F)=C=S | 167 ± 9 |
| FC(=C=S)C1C=NO1 | 197 ± 2 |
| F/C(C#[S+])=C1/C[N-]O1 | 340 ± 9 |

---

| isomer | energy |
|---|---|
| CNc1c(C)coc1C | 0 |
| C/N=C1/C(C)=COC1C | 16 ± 3 |
| C=NC1=C(C)COC1C | 57 ± 3 |
| C=CC(=N\C)/C(C)=C\O | 58 ± 3 |
| C=C/C(=N\C)C(C)C=O | 65 ± 3 |
| C/C(C=O)=C1/C(C)N1C | 131 ± 3 |

---

| isomer | energy |
|---|---|
| O=C1C=NCOC1 | 0 |
| C=[NH+]/C=C(/[O-])C=O | 72 ± 2 |
| [O-]C1=COC[NH+]=C1 | 120 ± 2 |
| [O-]C1=C=[NH+]COC1 | 163 ± 2 |
| OC1=CNCO[C]1 | 177 ± 2 |
| [O-]C1=C[OH+]CN=C1 | 259 ± 2 |

---

| isomer | energy |
|---|---|
| CN/C(=C/N)C(F)C(=O)C=N | 0 |
| CN/C(=C/N)C(F)C(O)=C=N | 86 ± 3 |
| CN/C(=C/N)[C@@H](F)[C@]1(O)C=N1 | 109 ± 3 |

---

| isomer | energy |
|---|---|
| C[C@@]1(C#N)S[C@@]1(C)C=S | 0 |
| C=C1SC(=C)C(S)C1=N | 4 ± 3 |
| C=C(C#N)S/C(C)=C/S | 20 ± 3 |
| CC(=C\[S-])/[S+]=C(\C)C#N | 98 ± 3 |
| C=C=C=NC(S)C(C)=S | 203 ± 3 |

---

| isomer | energy |
|---|---|
| O=C(F)C(=O)C1=CNSC1 | 0 |
| O=C1C2=CSN[C@@H]2O[C@H]1F | 72 ± 3 |
| C=C(/C=[NH+]/[S-])C(=O)C(=O)F | 86 ± 3 |
| O=C(F)/C([O-])=C1\C=N[SH+]C1 | 109 ± 3 |
| [O-]/C(C1=CN=[S+]C1)=C(/O)F | 176 ± 9 |
| O=C(F)/C([O-])=C1\CN=[S+]C1 | 188 ± 9 |

---

| isomer | energy |
|---|---|
| CC1(S)OC(N)=C(O)C1(C)C | 0 |
| CC(=S)C(N)(O)C(O)=C(C)C | 16 ± 3 |
| C=C(S)C(N)(O)C(O)=C(C)C | 51 ± 3 |
| CC(C)=C(O)[C@@]1(N)O[C@@]1(C)S | 62 ± 3 |

---

| isomer | energy |
|---|---|
| CCCC(=S)N1CCC=N1 | 0 |
| C/C=C\N=N\C(=S)CCC | 134 ± 3 |
| CCCC(=S)N1CC[C]N1 | 167 ± 3 |
| CCCC(=S)/N=N/C1CC1 | 168 ± 3 |

---

| isomer | energy |
|---|---|
| S=C1CC(Br)CO1 | 0 |
| C/C(Br)=C\C(=O)S | 6 ± 2 |
| SC1=CCC(Br)O1 | 43 ± 2 |
| SC1=CC(Br)CO1 | 43 ± 2 |
| O=C(S)[C@@H]1C[C@@H]1Br | 51 ± 2 |
| SC1(Br)C=CCO1 | 58 ± 2 |

---

| isomer | energy |
|---|---|
| C=NC(=N\N)/C(C)=N/CF | 0 |
| CN/C(N=N)=C(C)/N=C/F | 39 ± 3 |
| C/N=C(N=N)/C(C)=N/CF | 45 ± 3 |
| C/N=C(\[N-]N)C(C)=[N+]=CF | 170 ± 9 |